Easiest reactions found, calculated (gas phase, no zero-point energy; reactants and products apart; from a machine-learned potential)

**O=N[C@H]1O[C@H]1Cl.OC#CC1C=C1**
→ O=C=C(ON[C@H]1O[C@H]1Cl)C1C=C1: Ea = 9.2 ± 0.8 kcal/mol; reaction energy -45.7 ± 0.8 kcal/mol  (addition)

---

**BCC(C)=O**
→ C[BH2-]CC#[O+]: Ea = 38.6 ± 0.3 kcal/mol; reaction energy 17.8 ± 0.4 kcal/mol  ([1,3] shift of a group)
→ B/C=C(/C)O: Ea = 43.6 ± 0.4 kcal/mol; reaction energy -1.7 ± 0.4 kcal/mol  ([1,3] hydrogen shift)
→ BCC(=C)O: Ea = 68.0 ± 0.4 kcal/mol; reaction energy 12.1 ± 0.3 kcal/mol  ([1,3] hydrogen shift)

---

**CC(CO)N=O**
→ C/C=N/O.C=O: Ea = 31.3 ± 0.4 kcal/mol; reaction energy 4.1 ± 0.4 kcal/mol  (loss of formaldehyde)
→ C/C=N\O.C=O: Ea = 32.6 ± 0.5 kcal/mol; reaction energy 4.1 ± 0.4 kcal/mol  (loss of formaldehyde)
→ CC(C=O)NO: Ea = 40.1 ± 0.4 kcal/mol; reaction energy -11.6 ± 0.4 kcal/mol
→ C/C(CO)=[NH+]/[O-]: Ea = 47.5 ± 0.4 kcal/mol; reaction energy -9.1 ± 0.4 kcal/mol  ([1,2] hydrogen shift)
→ C[C@H]1[C@H](O)N1O: Ea = 56.7 ± 2.1 kcal/mol; reaction energy 4.5 ± 0.4 kcal/mol
→ C/C(CO)=N/O: Ea = 62.9 ± 0.4 kcal/mol; reaction energy -17.4 ± 0.4 kcal/mol  ([1,3] hydrogen shift)

---

**CC1CCC(O)=N1**
→ CC1CCC(=O)N1: Ea = 40.1 ± 0.5 kcal/mol; reaction energy -11.7 ± 0.5 kcal/mol  ([1,3] hydrogen shift)
→ C=CCCC(=N)O: Ea = 78.7 ± 0.5 kcal/mol; reaction energy 15.8 ± 0.5 kcal/mol
→ CCC(C)N=C=O: Ea = 80.7 ± 0.5 kcal/mol; reaction energy -0.5 ± 0.5 kcal/mol
→ C.OC1=CCC=N1: Ea = 81.7 ± 0.5 kcal/mol; reaction energy 26.5 ± 0.5 kcal/mol  (loss of methane)
→ C/C=C/CC(=N)O: Ea = 102.7 ± 0.5 kcal/mol; reaction energy 12.9 ± 0.5 kcal/mol

---

**CBC=O**
→ C[BH2-]C#[O+]: Ea = 5.9 ± 0.3 kcal/mol; reaction energy -16.4 ± 0.3 kcal/mol  ([1,2] hydrogen shift)
→ C=[BH-]C=[OH+]: Ea = 38.6 ± 0.3 kcal/mol; reaction energy 19.7 ± 0.3 kcal/mol  ([1,4] hydrogen shift)
→ CB1CO1: Ea = 39.4 ± 0.3 kcal/mol; reaction energy -25.2 ± 0.3 kcal/mol
→ CC1BO1: Ea = 47.5 ± 0.3 kcal/mol; reaction energy -14.8 ± 0.3 kcal/mol
→ C/B=C/O: Ea = 76.9 ± 2.0 kcal/mol; reaction energy 25.5 ± 0.3 kcal/mol  ([1,3] hydrogen shift)

---

**C=CCCBCC(C)=O**
→ CC(=O)CB1CCCC1: Ea = 19.4 ± 0.7 kcal/mol; reaction energy -26.0 ± 0.6 kcal/mol
→ C=CCCB1CC(C)O1: Ea = 35.1 ± 0.6 kcal/mol; reaction energy -26.8 ± 0.6 kcal/mol